Computed activation energies (electronic energies, gas phase; relative to separate molecules; from a machine-learned potential)

reaction, barrier (kJ/mol)
CC(N)CF.CN(C)BO >> CC(CF)NB(O)N(C)C.[H][H]  192 ± 3
C=C=NC(C)(C)N=O >> CC(C)=NOCC#N  88 ± 3
C=C=NC(C)(C)N=O >> CC1(C)N=C1CN=O  214 ± 3
BCC(=C=C)C(C)(C)C=C >> BCC1C(=C)C(=C)C1(C)C  130 ± 3
BCC(=C=C)C(C)(C)C=C >> C=CC(C)(C)C(=C)C1BC1  220 ± 3
BCC(=C=C)C(C)(C)C=C >> BCC(C#C)=C(C)C.C=C  377 ± 9